Lowest calculated barriers found (gas phase, electronic energies; relative to the pair in contact; products in contact; machine-learned potential)

reaction, barrier, reaction energy (eV)
C=[N+]([O-])[O-].CP(C)C=[N+]=[N-]>>C=NO.CP(C)([O-])=C=[N+]=[N-],1.35 ± 0.03,-2.58 ± 0.03
C=[N+]([O-])[O-].CP(C)C=[N+]=[N-]>>C=N[O-].CP(C)(=O)C=[N+]=[N-],1.48 ± 0.03,-2.20 ± 0.03
C=[N+]([O-])[O-].CP(C)C=[N+]=[N-]>>C=[N+]([O-])OP(C)C.[CH-]=[N+]=[N-],2.40 ± 0.03,1.28 ± 0.03
C=[N+]([O-])[O-].CP(C)C=[N+]=[N-]>>CP(C)C=[N+]=N.[C-]#[N+][O-].[OH-],4.55 ± 0.09,2.36 ± 0.09